Loss of ethane, calculated barrier and reaction energy (gas phase, no zero-point energy; products apart; closed-shell steps only; from a machine-learned potential)

barrier, reaction energy in kcal/mol
CCC(F)N(C)S | C/[N+]([S-])=C/F.CC | 77.0 ± 0.5 | 30.3 ± 0.5
CCC(CC)C(S)CCO | CC.CC[C@H]1[C@H](O)C[C@H]1S | 108.8 ± 2.1 | 21.1 ± 0.7
CCC(=N)CNC(=O)F | CC.N#CCNC(=O)F | 103.7 ± 0.6 | 13.8 ± 0.6
CC[Si@]1(C)COC[C@H]1N | CC.C[Si]1=C(N)COC1 | 97.7 ± 0.6 | 49.8 ± 0.6
C=C(C)C(O)(CC)CCl | C=C(C)C(=O)CCl.CC | 91.5 ± 0.6 | 13.0 ± 0.6
C=C(Br)[Si](N)(CC)CC | C=C(Br)[Si](=N)CC.CC | 79.7 ± 0.6 | 51.1 ± 0.6